Loss of dimethylamine, calculated barrier and reaction energy (electronic energies, gas phase; products apart; closed-shell steps only; ±0.02 eV)

(barrier, reaction energy; eV)
CNCC(O)(O)CS>>CNC.O=C(O)CS  3.72  0.29
CSCC(C)N(C)C>>C/C=C/SC.CNC  2.58  0.73
CSCC(C)N(C)C>>C=CCSC.CNC  2.82  0.85
C=CC1(N(C)C)CCN1>>C=CC1=NCC1.CNC  2.51  0.57
CN(C)[C@@](O)(F)[C@](C)(F)S>>CC(F)(S)C(=O)F.CNC  1.65  0.63